Calculated barriers (gas phase, electronic energies; relative to separate molecules; from a machine-learned potential, ±0.9 kcal/mol)

Start: NC(=O)c1ccco1.[CH2-][S+](C)C

| product | barrier (kcal/mol) |
|---|---|
| C[S+](C)C.N=C([O-])c1ccco1 | 6 |

Start: F[B-](F)(F)[OH+]CCc1ccccc1

| product | barrier (kcal/mol) |
|---|---|
| F.FB(F)OCCc1ccccc1 | 30 |
| FCCc1ccccc1.OB(F)F | 61 |